Computed reactions and their energies (gas phase, no zero-point energy; reactants and products apart; ±3 kJ/mol)

reactant: C[C-]1[C:2]2=[C:1](C)[NH+:3]12.C[N:4]1N=C(C(=O)F)[S:5]1
product: CC1=[C:2]2[C:1](C)([NH:3]1)[S:5]C(C(=O)F)=N[N:4]2C
bonds: broken C2-N3, N4-S5; formed C1-S5, C2-N4
reaction energy: -603 kJ/mol

* * *

reactant: N=[C:1]1C2=[C:2]1NOC2
product: N=[C:1]=C1CON[C:2]1
bonds: broken C1-C2
reaction energy: -110 kJ/mol

* * *

reactant: C[C@@H]1CCCN([SH:1])[C@@H:2]1C
product: CC1CCC[N+]([S-:1])=[C:2]1C.[H:3][H:4]
bonds: broken S1-H3, C2-H4; formed H3-H4
reaction energy: 107 kJ/mol